Computed barriers for different R in [R]C(O)=CC(C)=O ([1,5] hydrogen shift) (electronic energies, gas phase; lowest routes found)

R = chloromethyl: CC(=O)/C=C(\O)CCl → C/C(O)=C/C(=O)CCl

| R | barrier (kcal/mol) | reaction energy (kcal/mol) |
|---|---|---|
| acetyl | 3.8 ± 0.4 | -0.1 ± 0.4 |
| phenyl | 2.8 ± 0.5 | -0.5 ± 0.5 |
| tert-butyl | 3.0 ± 0.4 | -0.1 ± 0.4 |
| silyl | 5.2 ± 0.5 | 2.4 ± 0.5 |
| 2-thienyl | 2.5 ± 0.8 | -1.5 ± 0.8 |
| cyclobutyl | 3.0 ± 0.4 | -0.1 ± 0.4 |
| 4-methoxyphenyl | 2.5 ± 0.6 | -0.8 ± 0.6 |
| 4-chlorophenyl | 2.7 ± 0.9 | -0.6 ± 0.9 |
| methoxymethyl | 3.6 ± 0.4 | -0.5 ± 0.4 |
| ethyl | 3.6 ± 0.3 | -0.5 ± 0.3 |
| 2-hydroxyethyl | 3.0 ± 0.4 | -1.7 ± 0.4 |
| isopropenyl | 4.6 ± 0.4 | 0.3 ± 0.4 |
| formyl | 7.2 ± 0.3 | 0.1 ± 0.3 |
| dimethylphosphino | 4.5 ± 0.6 | 1.0 ± 0.6 |
| trifluoromethyl | 4.0 ± 0.7 | -0.3 ± 0.7 |
| mercapto | 1.2 ± 0.5 | -5.8 ± 0.5 |
| 2-oxopropyl | 3.3 ± 0.4 | -1.0 ± 0.4 |
| isopropyl | 3.0 ± 0.4 | -0.3 ± 0.4 |
| chloromethyl | 3.3 ± 0.6 | -0.5 ± 0.6 |
| trimethylsilyl | 5.0 ± 0.7 | 2.6 ± 0.7 |
| bromo | 0.7 ± 0.5 | -8.4 ± 0.5 |
| methylsulfinyl | 2.8 ± 0.6 | -3.0 ± 0.6 |
| oxiranyl | 3.0 ± 0.4 | -1.1 ± 0.4 |
| 4-(trifluoromethyl)phenyl | 3.1 ± 1.1 | -0.4 ± 1.1 |
| carboxymethyl | 3.8 ± 0.4 | -0.9 ± 0.4 |
| methoxycarbonyl | 4.3 ± 0.4 | 0.3 ± 0.4 |
| propynyl | 3.9 ± 0.4 | -0.2 ± 0.4 |
| 2-furyl | 2.6 ± 0.5 | -0.9 ± 0.4 |
| allyl | 3.6 ± 0.4 | -0.1 ± 0.4 |
| propargyl | 3.5 ± 0.4 | -0.2 ± 0.4 |
| cyanomethyl | 3.5 ± 0.6 | -0.5 ± 0.6 |
| 4-fluorophenyl | 2.7 ± 0.9 | -0.7 ± 0.9 |
| methylsulfonyl | 3.6 ± 0.7 | -2.9 ± 0.7 |
| fluoromethyl | 3.4 ± 0.6 | -0.8 ± 0.6 |
| H | 3.9 ± 0.2 | 0.2 ± 0.2 |
| difluoromethyl | 3.9 ± 0.6 | -0.5 ± 0.6 |
| vinyl | 3.5 ± 0.3 | 0.6 ± 0.3 |
| aminomethyl | 3.3 ± 0.6 | -1.4 ± 0.6 |
| benzyl | 3.7 ± 0.5 | -0.7 ± 0.5 |
| nitro | 2.1 ± 0.6 | -5.2 ± 0.6 |
| carbamoyl | 3.5 ± 0.6 | -1.0 ± 0.6 |
| dihydroxyboryl | 8.0 ± 0.6 | 2.3 ± 0.6 |
| cyclopropyl | 2.2 ± 0.4 | -3.4 ± 0.4 |
| cyano | 4.0 ± 0.6 | -0.3 ± 0.6 |